[1,5] shift of a group: 6 computed examples (gas phase, no zero-point energy; closed-shell steps only; machine-learned potential)

(barrier, reaction energy; kJ/mol)
C=C1C=NN(COC)C1>>COC/N=N/C=C1CC1  310 ± 3  162 ± 3
C=CC1CC2=C1CC=N2>>C=CC1CC2=CCC2=N1  352 ± 9  11 ± 3
CC1=CC(C)C=C1>>CC1=CC=CC1C  198 ± 1  0 ± 1
C/C=C(/N)C=C=C(C)O>>CC#C/C=C(/N)C(C)O  358 ± 3  -10 ± 3
CC1=CC=COC1(C)Cl>>CC1=C(Cl)OC(C)C=C1  302 ± 3  30 ± 3
C=C(C)/C(C)=C1\CC1(C)F>>CC1=C(C)/C(=C(/C)F)CC1  173 ± 3  -159 ± 3